Easiest reactions found, calculated (gas phase, electronic energies; products apart; closed-shell steps only; from a machine-learned potential, ±0.5 kcal/mol)

From N=C1BC=CCC1
1. [NH+]#C[BH-]1C=CCC1; activation energy 24.5 kcal/mol, energy change 12.4 kcal/mol  ([1,2] shift of a group)
2. [NH2+]=C1[BH-]=CC=CC1; activation energy 56.3 kcal/mol, energy change 3.8 kcal/mol  ([1,4] hydrogen shift)
3. NC1=CCC=CB1; activation energy 61.4 kcal/mol, energy change -8.0 kcal/mol  ([1,3] hydrogen shift)
4. [BH-]1=CC2CCC1=[NH+]2; activation energy 61.8 kcal/mol, energy change 53.0 kcal/mol  (ring closure (ring of 5))
5. N=C1CCC2CB12; activation energy 67.6 kcal/mol, energy change 32.7 kcal/mol
6. C=CC1[BH-]2C(=C)[NH+]21; activation energy 70.6 kcal/mol, energy change 40.2 kcal/mol
7. BC(=N)CCC#C; activation energy 85.1 kcal/mol, energy change 43.0 kcal/mol


From C/C(O[B-](F)(F)F)=[O+]/CC#N
1. CC(F)(OCC#N)OB(F)F; activation energy 29.9 kcal/mol, energy change 17.1 kcal/mol  ([1,3] shift of a group)
2. CF.N#CCO[C]OB(F)F; activation energy 111.7 kcal/mol, energy change 84.9 kcal/mol  (loss of fluoromethane)


From C[C@]1(N)OC[C@@H](OO)NSO1
1. CC(=N)OCC(NSO)OO; activation energy 40.4 kcal/mol, energy change 3.3 kcal/mol
2. CC(=N)OSNC(CO)OO; activation energy 46.8 kcal/mol, energy change 2.1 kcal/mol
3. CC(N)=O.OOC1COSN1; activation energy 49.0 kcal/mol, energy change 6.5 kcal/mol
4. CC1(N)OCC=NSO1.OO; activation energy 64.9 kcal/mol, energy change 17.8 kcal/mol